Calculated reaction energies (gas phase, no zero-point energy; products apart)

Start: C=[N+]([BH2-]CCl)CN(C)C
* CN(C)CN(C)BCCl, ΔE = -109 ± 3 kJ/mol  ([1,3] hydrogen shift)
* C=[N+](C)CN(C)[BH2-]CCl, ΔE = +128 ± 3 kJ/mol  ([1,5] hydrogen shift)
* C=NC.C=[N+](C)[BH2-]CCl, ΔE = +72 ± 3 kJ/mol
* CN(C)C[N+]1(CCl)[BH2-]C1, ΔE = +29 ± 3 kJ/mol
* BN(CCCl)CN(C)C, ΔE = -84 ± 3 kJ/mol  ([1,3] shift of a group)

---

Start: C[Si]1(CO)NO1
* C[Si]1(ON)CO1, ΔE = -48 ± 2 kJ/mol
* C/[Si](CO)=[NH+]/[O-], ΔE = +152 ± 2 kJ/mol  (ring opening)
* C=[Si](CO)NO, ΔE = +174 ± 2 kJ/mol
* C/[Si](=C/O)ON, ΔE = +128 ± 2 kJ/mol
* C/[Si](=C/O)NO, ΔE = +168 ± 2 kJ/mol
* C[SiH](CO)N=O, ΔE = +143 ± 9 kJ/mol